Calculated reactions (gas phase, electronic energies; products apart; closed-shell steps only; from a machine-learned potential, ±3 kJ/mol)

CC1CC(=C(N)[CH:1]([CH3:2])[F:3])C1 → CC1CC(=C(N)[CH:1]=[CH2:2])C1.[FH:3] (loss of hydrogen fluoride): broken C1–F3, C2–H4; formed F3–H4; energy change 55 kJ/mol, activation energy 232 kJ/mol

CC1C[C:1](=C(C(C)F)[NH2:2])C1 → C[C@H](F)C([C@H:1]1C[C@H](C)C1)=[NH:2] ([1,3] hydrogen shift): broken N2–H3; formed C1–H3; energy change -10 kJ/mol, activation energy 293 kJ/mol